Easiest reactions found, calculated (electronic energies, gas phase; products apart; closed-shell steps only; machine-learned potential)

reaction, barrier, reaction energy (kcal/mol)
O/C=N/C1CCC1>>O=CNC1CCC1  35.2 ± 0.5  -11.4 ± 0.5
O/C=N/C1CCC1>>C=C.C=C/N=C/O  70.0 ± 2.1  +20.7 ± 0.5
O/C=N/C1CCC1>>C1=CCC1.N=CO  80.4 ± 0.6  +24.9 ± 0.5
O/C=N/C1CCC1>>C=CC=C.N=CO  92.8 ± 2.1  +13.3 ± 0.5
CN(O)[C@@](C)(OO)[C@@](C)(N)O>>CC(=O)C(C)(OO)N(C)O.N  43.1 ± 0.8  +11.8 ± 0.8
CN(O)[C@@](C)(OO)[C@@](C)(N)O>>CC(=N)C(C)(OO)N(C)O.O  61.8 ± 0.8  +15.9 ± 0.8
CN(O)[C@@](C)(OO)[C@@](C)(N)O>>C=C(N)C(C)(OO)N(C)O.O  74.8 ± 0.8  +16.7 ± 0.8
CN(O)[C@@](C)(OO)[C@@](C)(N)O>>C=C(O)C(C)(OO)N(C)O.N  82.7 ± 0.8  +26.9 ± 0.8
COC[SiH2][C@@H](C)[C@@H](C)O>>C=CC(C)[SiH2]COC.O  73.6 ± 0.6  +15.1 ± 0.6
COC[SiH2][C@@H](C)[C@@H](C)O>>CC=O.CC[SiH2]COC  88.4 ± 0.6  +13.3 ± 0.6
COC[SiH2][C@@H](C)[C@@H](C)O>>C=CO.CC[SiH2]COC  107.9 ± 0.6  +22.6 ± 0.6